Easiest reactions found, calculated (gas phase, electronic energies; reactants and products apart; closed-shell steps only; machine-learned potential)

# CNC1=CC1=O.O/N=C1/CCO1
* CNC1=CC1(O)N(O)C1=CCO1, ΔE = 15.5 ± 0.8 kcal/mol; Ea = 44.8 ± 0.8 kcal/mol  (addition)
* CNC1=CC1=O.OCC=C=NO, ΔE = 13.3 ± 0.8 kcal/mol; Ea = 51.1 ± 0.9 kcal/mol
* CN(C1=CC1=O)/C(CCO)=N\O, ΔE = -28.8 ± 0.8 kcal/mol; Ea = 54.4 ± 0.8 kcal/mol


# C=N/C=C/S.CBCSC
* C=NCC(S)B(C)CSC, ΔE = -31.5 ± 0.7 kcal/mol; Ea = 3.6 ± 0.7 kcal/mol  (addition)
* C=NC1[BH-](CSC)[SH+]C1C, ΔE = -23.2 ± 0.7 kcal/mol; Ea = 22.8 ± 0.7 kcal/mol


# C[C@H]1[C@@H]([SiH3])[C@]1(C)S
* CC(=S)C(C)C[SiH3], ΔE = -9.8 ± 0.5 kcal/mol; Ea = 57.1 ± 0.5 kcal/mol
* CCC([SiH3])C(C)=S, ΔE = -11.4 ± 0.5 kcal/mol; Ea = 57.4 ± 0.5 kcal/mol
* C.C[C@@H]1C(=S)[C@@H]1[SiH3], ΔE = 26.0 ± 0.5 kcal/mol; Ea = 97.5 ± 2.1 kcal/mol  (loss of methane)


# C=CC(SC)C(=C=O)CC
* CC[C@]12C(=O)C[C@H]1[C@@H]2SC, ΔE = 0.7 ± 0.7 kcal/mol; Ea = 30.1 ± 0.7 kcal/mol
* C/C=C/C(=C=O)CC.C=S, ΔE = 21.6 ± 0.7 kcal/mol; Ea = 40.3 ± 0.7 kcal/mol
* CC[C@]12C[C@H](C1=O)[C@@H]2SC, ΔE = 13.3 ± 0.7 kcal/mol; Ea = 45.4 ± 0.7 kcal/mol
* C=C/C=C(\C=O)CC.C=S, ΔE = 19.8 ± 0.7 kcal/mol; Ea = 47.2 ± 0.8 kcal/mol
* C/C=C1\C(=O)[C@H](C)[C@H]1SC, ΔE = -8.1 ± 0.7 kcal/mol; Ea = 52.6 ± 0.7 kcal/mol
* CCC#COC/C=C/SC, ΔE = 35.9 ± 0.7 kcal/mol; Ea = 53.0 ± 0.7 kcal/mol  ([3,3] sigmatropic shift)


# CC(=N)C1(C(=O)Br)CC1
* CC(=N)C(=C=O)CCBr, ΔE = -2.0 ± 0.6 kcal/mol; Ea = 56.4 ± 0.7 kcal/mol
* C=C/C(C(=O)Br)=C(/C)N, ΔE = -6.6 ± 0.6 kcal/mol; Ea = 74.6 ± 2.1 kcal/mol
* C=C/C(C(C)=N)=C(\O)Br, ΔE = 13.4 ± 0.7 kcal/mol; Ea = 77.6 ± 0.6 kcal/mol
* CC(=N)C1(Br)CC1.[C-]#[O+], ΔE = 12.7 ± 0.6 kcal/mol; Ea = 82.3 ± 2.1 kcal/mol  (loss of carbon monoxide)
* C=C=N.OC(Br)=C1CC1, ΔE = 65.5 ± 0.6 kcal/mol; Ea = 85.6 ± 0.6 kcal/mol
* CC#N.O=C(Br)C1CC1, ΔE = 4.8 ± 0.6 kcal/mol; Ea = 91.5 ± 0.6 kcal/mol
* C.N#CC1(C(=O)Br)CC1, ΔE = 7.8 ± 0.6 kcal/mol; Ea = 101.1 ± 0.7 kcal/mol  (loss of methane)


# C=CC.FC#CS
* CC(C)C(F)=C=S, ΔE = -51.1 ± 0.5 kcal/mol; Ea = 16.2 ± 0.5 kcal/mol  (addition)
* CCCC(F)=C=S, ΔE = -49.6 ± 0.5 kcal/mol; Ea = 17.0 ± 0.5 kcal/mol  (addition)
* C=CC/C(S)=C/F, ΔE = -56.2 ± 0.5 kcal/mol; Ea = 31.3 ± 0.5 kcal/mol  (addition)
* CC(C)SC#CF, ΔE = -26.9 ± 0.5 kcal/mol; Ea = 38.4 ± 0.5 kcal/mol  (addition)
* C[C@H]1C[C@]1(F)C=S, ΔE = -54.1 ± 0.5 kcal/mol; Ea = 44.8 ± 0.5 kcal/mol
* CCCSC#CF, ΔE = -24.9 ± 0.5 kcal/mol; Ea = 45.4 ± 2.1 kcal/mol  (addition)